Computed reactant, transition state and product (gas phase, electronic energies; from a machine-learned potential, ±0.02 eV)

CNC(=O)C(C)NC → C/N=C(/O)C(C)NC ([1,3] hydrogen shift)

Reactant (Å):
C 0.932 -2.345 -0.612
N 0.101 -2.050 0.534
C -0.450 -0.866 0.905
O -1.204 -0.806 1.865
C -0.099 0.374 0.090
C 1.378 0.738 0.236
N -0.926 1.480 0.534
C -1.428 2.297 -0.553
H 1.993 -2.347 -0.364
H 0.763 -1.617 -1.401
H 0.666 -3.324 -1.003
H -0.159 -2.810 1.140
H -0.308 0.138 -0.964
H 1.570 1.665 -0.303
H 1.601 0.911 1.288
H 2.046 -0.028 -0.150
H -1.670 1.112 1.112
H -2.005 1.733 -1.298
H -2.059 3.087 -0.151
H -0.595 2.775 -1.070

Transition state (Å), 1.87 eV above it:
C 0.978 -2.519 -0.602
N 0.220 -2.075 0.542
C -0.242 -0.886 0.807
O -0.909 -0.965 1.911
C -0.079 0.384 0.029
C 1.358 0.891 0.144
N -1.014 1.387 0.510
C -1.482 2.275 -0.537
H 1.978 -2.833 -0.302
H 1.073 -1.726 -1.344
H 0.481 -3.368 -1.068
H -0.465 -2.177 1.681
H -0.278 0.130 -1.023
H 1.457 1.830 -0.395
H 1.594 1.070 1.191
H 2.071 0.178 -0.268
H -1.783 0.936 0.984
H -1.939 1.749 -1.387
H -2.214 2.965 -0.123
H -0.653 2.867 -0.920

Product (Å), at 0.54 eV:
C 0.915 -2.384 -0.801
N 0.225 -2.168 0.454
C -0.179 -1.019 0.790
O -0.805 -0.881 1.984
C -0.045 0.291 0.047
C 1.372 0.836 0.222
N -1.019 1.274 0.504
C -1.415 2.191 -0.551
H 1.965 -2.596 -0.599
H 0.865 -1.550 -1.503
H 0.495 -3.265 -1.282
H -0.805 -1.768 2.366
H -0.205 0.068 -1.017
H 1.472 1.789 -0.292
H 1.571 0.992 1.280
H 2.112 0.146 -0.182
H -1.828 0.808 0.889
H -1.831 1.687 -1.433
H -2.157 2.886 -0.165
H -0.555 2.775 -0.876

Changing bonds at start, saddle and product (Å; atoms numbered as listed): N2–H12 1.01, 1.33, 2.21; O4–H12 2.37, 1.31, 0.97


C=C(C)C(Cl)(Br)C#CC → Br.C=C=C=C(Cl)C(=C)C (loss of hydrogen bromide)

Reactant (Å):
C 1.930 1.958 -0.438
C 0.977 1.237 0.151
C -0.357 1.816 0.523
C 1.155 -0.228 0.482
Cl 2.667 -0.922 -0.158
Br 1.251 -0.377 2.462
C 0.045 -1.044 0.034
C -0.881 -1.710 -0.355
C -1.994 -2.528 -0.817
H 1.753 3.002 -0.650
H 2.884 1.539 -0.715
H -0.563 1.670 1.583
H -1.158 1.332 -0.036
H -0.370 2.880 0.308
H -1.645 -3.287 -1.513
H -2.739 -1.915 -1.320
H -2.472 -3.028 0.024

Transition state (Å), 1.78 eV above it:
C 1.960 1.886 0.146
C 0.906 1.190 -0.325
C -0.481 1.755 -0.381
C 1.063 -0.192 -0.709
Cl 2.603 -0.914 -0.742
Br 0.236 -0.776 2.260
C 0.009 -0.966 -1.115
C -0.909 -1.714 -0.780
C -1.703 -2.393 0.169
H 1.828 2.906 0.476
H 2.942 1.447 0.228
H -1.109 1.231 0.343
H -0.919 1.634 -1.371
H -0.462 2.811 -0.130
H -1.632 -3.476 0.143
H -2.726 -2.038 0.249
H -1.127 -1.994 1.104

Product (Å), at 0.66 eV:
C 2.064 1.945 -0.148
C 0.971 1.173 -0.233
C -0.413 1.718 -0.039
C 1.057 -0.260 -0.517
Cl 2.624 -0.976 -0.739
Br -0.390 -0.884 3.158
C -0.001 -1.056 -0.614
C -1.012 -1.810 -0.682
C -2.072 -2.597 -0.731
H 1.964 3.000 0.060
H 3.057 1.546 -0.286
H -0.892 1.263 0.829
H -1.040 1.507 -0.905
H -0.374 2.794 0.112
H -1.966 -3.655 -0.922
H -3.065 -2.197 -0.584
H -0.032 -1.114 1.803

Changing bonds at start, saddle and product (Å; atoms numbered as listed): C4–Br6 1.99, 3.14, 4.00; C9–H17 1.09, 1.17, 3.58; Br6–H17 5.18, 2.16, 1.42


C#CC(O)(O)C#C → C#CC(=O)C#C.O (loss of water)

Reactant (Å):
C -0.696 -1.754 1.580
C -0.367 -0.782 0.952
C 0.089 0.408 0.211
O -0.877 1.403 0.433
O 1.357 0.820 0.652
C 0.228 0.116 -1.227
C 0.308 -0.087 -2.410
H -0.994 -2.611 2.131
H -0.639 2.149 -0.127
H 1.300 0.913 1.609
H 0.385 -0.273 -3.452

Transition state (Å), 1.97 eV above it:
C -0.696 -1.620 1.653
C -0.502 -0.708 0.890
C -0.296 0.422 -0.017
O -1.044 1.485 0.130
O 1.072 1.234 0.605
C 0.101 0.024 -1.361
C 0.376 -0.308 -2.485
H -0.880 -2.427 2.319
H 0.092 1.896 0.605
H 1.251 0.895 1.493
H 0.620 -0.592 -3.479

Product (Å), at 0.05 eV:
C -0.850 -1.723 1.542
C -0.838 -0.828 0.735
C -0.830 0.242 -0.243
O -1.260 1.349 0.009
O 1.626 1.539 0.939
C -0.280 -0.103 -1.537
C 0.181 -0.401 -2.610
H -0.861 -2.508 2.260
H 0.822 2.063 0.957
H 1.794 1.321 1.857
H 0.590 -0.650 -3.558

Changing bonds at start, saddle and product (Å; atoms numbered as listed): C3–O5 1.40, 1.71, 3.02; O4–H9 0.96, 1.30, 2.40; O5–H9 2.52, 1.18, 0.96